Easiest reactions found, calculated (gas phase, no zero-point energy; products apart; machine-learned potential)

CC1(Cl)CSC1
- CC1(CCl)CS1: ΔE -3 ± 2 kJ/mol, barrier 179 ± 2 kJ/mol
- C=C1CSC1.Cl: ΔE +99 ± 2 kJ/mol, barrier 218 ± 2 kJ/mol
- CC1=CSC1.Cl: ΔE +89 ± 2 kJ/mol, barrier 247 ± 2 kJ/mol
- C=C(C)Cl.C=S: ΔE +131 ± 2 kJ/mol, barrier 268 ± 9 kJ/mol